Easiest reactions found, calculated (gas phase, electronic energies; products apart; from a machine-learned potential, ±0.03 eV)

C=C(COC)OC(N)=O
1. COCC(C)=O.N=C=O; Ea = 2.14 eV   reaction energy 0.28 eV
2. C=C(C)OC(N)=O.C=O; Ea = 2.18 eV   reaction energy 0.28 eV
3. C=C(O)COC.N=C=O; Ea = 2.29 eV   reaction energy 0.69 eV
4. C=C(COC)OC(=N)O; Ea = 2.30 eV   reaction energy 0.80 eV
5. C#CCOC.NC(=O)O; Ea = 2.44 eV   reaction energy 1.20 eV
6. COCC(=O)CC(N)=O; Ea = 2.67 eV   reaction energy -0.41 eV
7. C=C=COC.NC(=O)O; Ea = 2.71 eV   reaction energy 1.05 eV